Calculated reactions (electronic energies, gas phase; relative to the pair in contact; products in contact; closed-shell steps only; machine-learned potential)

C=C[O-:3].O=[N+]([O-])[O:2][CH2:1]C1CC1>>C=C[O:3][CH2:1]C1CC1.[O-][N+]([O-])=[O:2]
broken C1-O2; formed C1-O3
barrier 0.60 ± 0.03 eV, ΔE = -1.27 ± 0.03 eV

[O-]C=[CH2:4].[O-][N+:2]([O:1]CC1CC1)=[O:3]>>C1CC1C[O-:1].O=C[CH2:4][O:3][N:2]=O
broken O1-N2; formed O3-C4
barrier 0.78 ± 0.04 eV, ΔE = -0.58 ± 0.03 eV

O=[N+:1](OCC1CC1)[O-:2].[O-]C=[CH2:3]>>O=C[CH2:3][O-:2].O=[N:1]OCC1CC1
broken N1-O2; formed O2-C3
barrier 0.90 ± 0.03 eV, ΔE = -0.79 ± 0.03 eV

O=[N+:2]([O:1]CC1CC1)[O-:3].[O-][CH:5]=[CH2:4]>>C1CC1C[OH:1].O=[N:2][OH:3].[O-][C:5]#[CH:4]
broken O1-N2, C4-H6, C5-H7; formed O1-H6, O3-H7
barrier 1.59 ± 0.09 eV, ΔE = -1.31 ± 0.03 eV

* * *

O=[N+]([O-])[O:2][CH3:1].[Br-:3]>>[CH3:1][Br:3].[O-][N+]([O-])=[O:2]
broken C1-O2; formed C1-Br3
barrier 0.73 ± 0.02 eV, ΔE = 0.13 ± 0.02 eV

C[O:1][N+:2](=O)[O-].[Br-:3]>>C[O:1][Br:3].O=[N:2][O-]
broken O1-N2; formed O1-Br3
barrier 1.70 ± 0.02 eV, ΔE = 1.32 ± 0.03 eV

O=[N+:3]([O:2][CH3:1])[O-:4].[Br-]>>O=[N:3][OH:4].[Br-].[CH2:1]=[O:2]
broken C1-H5, O2-N3; formed O4-H5
barrier 1.86 ± 0.02 eV, ΔE = -1.37 ± 0.02 eV

CO[N+:1](=O)[O-:2].[Br-:3]>>CO[N:1]=O.[O-:2][Br:3]
broken N1-O2; formed O2-Br3
barrier 2.42 ± 0.02 eV, ΔE = 1.82 ± 0.02 eV

* * *

CO[N+]([O-])=[O:1].O=[N+:2]=[O:3]>>CO[N+](=O)[O:1][O-:3].[O+]#[N:2]
broken N2-O3; formed O1-O3
barrier 2.05 ± 0.03 eV, ΔE = 1.63 ± 0.03 eV

* * *

N#C[CH2-:3].O=[N+]([O-])[O:2][CH3:1]>>N#C[CH2:3][CH3:1].[O-][N+]([O-])=[O:2]
broken C1-O2; formed C1-C3
barrier 0.44 ± 0.02 eV, ΔE = -2.53 ± 0.02 eV

N#C[CH2-:4].O=[N+:3]([O-])[O:2][CH3:1]>>N#C[CH3:4].O=[N:3][O-].[CH2:1]=[O:2]
broken C1-H5, O2-N3; formed H5-C4
barrier 0.80 ± 0.02 eV, ΔE = -2.49 ± 0.03 eV

CO[N+](=[O:1])[O-:2].[CH2-][C:3]#[N:4]>>C=[C:3]1[O:2]N(OC)[O:1][N-:4]1
formed O1-N4, O2-C3
barrier 2.28 ± 0.03 eV, ΔE = 1.42 ± 0.02 eV

* * *

O=[N+]([O-])[O:2][CH2:1]CF.[BH4-:3]>>FC[CH3:1].[BH3:3].[O-][N+]([O-])=[O:2]
broken C1-O2, B3-H4; formed C1-H4
barrier 0.97 ± 0.03 eV, ΔE = -0.67 ± 0.02 eV

O=[N+:2]([O-])[O:1]CCF.[BH4-:3]>>FCC[OH:1].O=[N+:2]([O-])[BH3-:3]
broken O1-N2, B3-H4; formed O1-H4, N2-B3
barrier 1.18 ± 0.03 eV, ΔE = -3.09 ± 0.02 eV

O=[N+:2]([O-])[O:1]CCF.[BH4-:3]>>FCC[O:1][BH3-:3].O=[NH+:2][O-]
broken O1-N2, B3-H4; formed O1-B3, N2-H4
barrier 1.34 ± 0.02 eV, ΔE = -2.67 ± 0.03 eV

* * *

O=[N+]([O-])[O:2][CH3:1].[O-]N=[O:3]>>O=N[O:3][CH3:1].[O-][N+]([O-])=[O:2]
broken C1-O2; formed C1-O3
barrier 0.67 ± 0.03 eV, ΔE = -0.52 ± 0.02 eV

O=N[O-].O=[N+:3]([O-])[O:2][CH3:1]>>O=N[O-].O=[N+:3]([O-])[CH2:1][OH:2]
broken C1-H4, O2-N3; formed C1-N3, O2-H4
barrier 1.17 ± 0.02 eV, ΔE = -1.78 ± 0.03 eV

O=N[O-].O=[N+:3]([O:2][CH3:1])[O-:4]>>O=N[O-].O=[N:3][OH:4].[CH2:1]=[O:2]
broken C1-H5, O2-N3; formed O4-H5
barrier 1.62 ± 0.02 eV, ΔE = -1.48 ± 0.02 eV

* * *

O=[N+]([O-])[O:2][CH3:1].[N-]=[N+]=[N-:3]>>[N-]=[N+]=[N:3][CH3:1].[O-][N+]([O-])=[O:2]
broken C1-O2; formed C1-N3
barrier 0.64 ± 0.02 eV, ΔE = -0.63 ± 0.02 eV

[N-]=[N+]=[N-].[O-][N+:3]([O:2][CH3:1])=[O:4]>>O=[N:3][OH:4].[CH2:1]=[O:2].[N-]=[N+]=[N-]
broken C1-H5, O2-N3; formed O4-H5
barrier 1.55 ± 0.02 eV, ΔE = -1.50 ± 0.02 eV

CO[N+:1](=O)[O-:2].[N-]=[N+]=[N-:3]>>CO[N:1]=O.[N-]=N[N:3]=[O:2]
broken N1-O2; formed O2-N3
barrier 2.32 ± 0.03 eV, ΔE = 1.31 ± 0.02 eV